Computed reactions and their energies (gas phase, no zero-point energy; relative to separate molecules; machine-learned potential, ±0.6 kcal/mol)

Reactant: CC(=O)CCC=N.N
Product: CC(N)(O)CCC=N
Reaction energy: -4.5 kcal/mol